Computed reactions, easiest found (gas phase, no zero-point energy; products apart; closed-shell steps only)

reaction, reaction energy, barrier (kcal/mol)
CC(=O)NCC(C)(C)C>>CC(=N)OCC(C)(C)C,15.7 ± 0.6,72.9 ± 0.6
CC(=O)NCC(C)(C)C>>C=C=O.CC(C)(C)CN,43.3 ± 0.6,76.3 ± 0.6
CC(=O)NCC(C)(C)C>>C=NC(C)=O.CC(C)C,34.8 ± 0.6,98.6 ± 0.6
CC(=O)NCC(C)(C)C>>CC(C)(C)CNC1CO1,45.0 ± 0.6,107.5 ± 2.1
CCC[C@@H](S)[C@H](F)C(C)=O>>C/C(O)=C\F.CCCC=S,39.2 ± 0.7,46.2 ± 0.7
CCC[C@@H](S)[C@H](F)C(C)=O>>CCC/C(S)=C\C(C)=O.F,8.3 ± 0.7,68.4 ± 0.7
CCC[C@@H](S)[C@H](F)C(C)=O>>CCC/C=C(/F)C(C)=O.S,20.5 ± 0.7,71.7 ± 0.7
CCC[C@@H](S)[C@H](F)C(C)=O>>CCCC(S)/C(F)=C(/C)O,12.5 ± 0.7,74.8 ± 0.7
CCC[C@@H](S)[C@H](F)C(C)=O>>C.CCC[C@H]1SC(=O)[C@H]1F,10.7 ± 0.7,80.4 ± 0.8
CCC[C@@H](S)[C@H](F)C(C)=O>>C=C=O.CCCC(S)CF,30.4 ± 0.7,93.8 ± 0.7
CNC(=O)Cc1ccc(N)cc1>>C/N=C(/O)Cc1ccc(N)cc1,15.1 ± 0.8,46.9 ± 0.8
CNC(=O)Cc1ccc(N)cc1>>C=N.Nc1ccc(C[C]O)cc1,93.7 ± 0.8,93.6 ± 0.8
C=C(C)C(=C=NF)CC>>C=C(C)C1(CC)N=C1F,-25.7 ± 0.6,23.5 ± 2.1
C=C(C)C(=C=NF)CC>>C=C(C)/C(C#N)=C/C.F,-60.7 ± 0.6,29.6 ± 2.1
C=C(C)C(=C=NF)CC>>CCC1=C(C)C/C1=N\F,-11.2 ± 0.6,30.4 ± 0.6